Computed reactions and their energies (electronic energies, gas phase; products apart; closed-shell steps only; ±0.03 eV)

Reactions of N#CCC1=CNO1
→ N#CCC(=O)C=N: energy change -2.59 eV
→ N#CCC1[C]NO1: energy change 1.19 eV
Reactions of CCPC(C)(C)C(C)C
→ CC(C)=C(C)C.CCP: energy change 0.95 eV
→ C.CC/P=C(\C)C(C)C: energy change 0.69 eV
→ CCC.CCP=C(C)C: energy change 0.81 eV
→ C=CC.CCPC(C)C: energy change 0.97 eV
→ C.CC/P=C(/C)C(C)C: energy change 0.70 eV
→ C=C(C)PCC.CCC: energy change 0.87 eV
Reactions of CC1=CCC(N)C=C1Cl
→ CC1=C(Cl)C=C(N)CC1: energy change -0.32 eV
→ CC1=C(Cl)CC(N)C=C1: energy change -0.05 eV
→ CC1=C(Cl)C=CCC1N: energy change -0.04 eV
→ CC1=C(Cl)C[C@]2(N)C[C@H]12: energy change 0.36 eV
→ CC1=C(Cl)[C@H]2[C@H](N)[C@H]2C1: energy change 0.42 eV
→ CC1=CC[C@H]2N[C@H]2[C@@H]1Cl: energy change 0.47 eV
→ C[C@]12C=C[C@@H](N)[C@H]1[C@@H]2Cl: energy change 0.64 eV
→ C=C(Cl)/C(C)=C\CC=N: energy change 0.82 eV
→ C/C=C(C)\C(Cl)=C/C=N: energy change 0.60 eV
Reactions of C=C1OC(OC)=NC(F)(P)S1
→ C=C=S.COC(=O)/N=C(\F)P: energy change 0.66 eV
→ CO/C(=N/C(F)=P)OC(C)=S: energy change 0.21 eV
→ C=C1OC(OC)=NC(=P)S1.F: energy change 0.30 eV
→ COC1(/N=C(/F)P)CC(=S)O1: energy change 0.29 eV